Easiest reactions found, calculated (gas phase, electronic energies; products in contact; closed-shell steps only; from a machine-learned potential)

From CN1C=C(P(F)C#N)CC1

| product | reaction energy (kcal/mol) | barrier (kcal/mol) | kind |
|---|---|---|---|
| C/N=C/C1(P(F)C#N)CC1 | 19.4 ± 0.7 | 78.9 ± 2.1 | [1,3] shift of a group |

* * *

From CN/C(C#N)=C(/C#N)ON=S

| product | reaction energy (kcal/mol) | barrier (kcal/mol) | kind |
|---|---|---|---|
| CN/C(C#N)=C(\[O-])C#N.N#[S+] | -8.6 ± 2.1 | 4.9 ± 2.2 | dissociation |